Calculated start, saddle point and product (electronic energies, gas phase; machine-learned potential, ±2 kJ/mol)

C=CC(C=O)OC=N → C=C[C@H]1OC=N[C@H]1O

Reactant (Å):
C 1.4 -1.6 1.2
C 1.1 -0.3 1.2
C 0.2 0.4 0.3
O -0.2 -0.5 -0.8
C -0.7 0.1 -1.9
N -0.8 1.3 -2.0
C -1.1 0.9 1.0
O -2.2 0.5 0.8
H 2.1 -2.1 1.9
H 1.0 -2.3 0.4
H 1.5 0.3 2.0
H 0.7 1.2 -0.2
H -1.0 -0.7 -2.6
H -1.2 1.5 -2.9
H -0.8 1.6 1.8

Transition state (Å), 170 kJ/mol above it:
C 0.8 -1.9 1.1
C 0.6 -0.6 1.3
C 0.6 0.4 0.2
O 0.7 -0.2 -1.1
C -0.2 0.3 -1.9
N -0.9 1.2 -1.4
C -0.7 1.3 0.1
O -1.9 0.7 0.4
H 0.8 -2.6 2.0
H 0.9 -2.3 0.1
H 0.5 -0.2 2.3
H 1.5 1.1 0.3
H -0.4 -0.2 -2.8
H -2.0 1.0 -1.0
H -0.5 2.3 0.5

Product (Å), at -39 kJ/mol:
C 0.7 -2.0 1.1
C 0.5 -0.6 1.2
C 0.6 0.4 0.1
O 0.8 -0.3 -1.1
C 0.0 0.4 -2.0
N -0.8 1.3 -1.5
C -0.6 1.2 -0.1
O -1.8 0.6 0.5
H 0.6 -2.6 1.9
H 0.8 -2.4 0.1
H 0.3 -0.2 2.2
H 1.5 1.0 0.3
H 0.1 0.1 -3.0
H -2.5 1.0 0.1
H -0.5 2.2 0.3

Changing bonds at start, saddle and product (Å; atoms numbered as listed): N6–H14 1.01, 1.17, 2.39; N6–C7 3.05, 1.51, 1.46; O8–H14 3.96, 1.50, 0.96


C=C1[C@H](F)[C@H]1CC → C=C(/C=C/C)CF

Reactant (Å):
C 1.7 -2.2 0.2
C 1.2 -1.0 0.2
C 1.4 0.4 0.0
F 2.2 1.1 0.9
C 0.1 -0.1 0.5
C -1.1 0.0 -0.4
C -1.8 1.4 -0.2
H 1.1 -3.1 0.5
H 2.7 -2.4 -0.1
H 1.5 0.9 -0.9
H -0.1 0.1 1.6
H -1.8 -0.7 -0.1
H -0.8 -0.1 -1.4
H -2.6 1.5 -0.9
H -1.1 2.2 -0.5
H -2.1 1.6 0.8

Transition state (Å), 217 kJ/mol above it:
C 1.8 -1.7 1.0
C 1.1 -0.7 0.5
C 1.6 0.2 -0.7
F 2.8 -0.1 -1.1
C -0.2 -0.0 0.8
C -1.0 0.1 -0.3
C -2.1 1.0 -0.4
H 1.4 -2.3 1.8
H 2.8 -1.9 0.6
H 1.4 1.3 -0.6
H -0.3 0.6 1.7
H -1.2 -0.9 -0.8
H -0.0 0.2 -1.1
H -2.4 1.2 -1.4
H -1.9 2.0 0.1
H -3.0 0.7 0.1

Product (Å), at -91 kJ/mol:
C 1.4 -1.6 0.3
C 1.1 -0.3 -0.0
C 2.2 0.5 -0.7
F 3.4 -0.2 -0.9
C -0.1 0.4 0.2
C -1.3 -0.2 0.1
C -2.6 0.6 0.4
H 0.6 -2.1 0.9
H 2.3 -2.1 0.1
H 2.4 1.4 -0.2
H -0.0 1.4 0.6
H -1.4 -1.2 -0.2
H 1.8 0.8 -1.7
H -3.3 0.6 -0.5
H -2.4 1.6 0.7
H -3.2 0.1 1.2

Bond lengths, start to saddle to product (Å; atoms in order): C3–C5 1.52, 2.30, 2.49; C6–H13 1.09, 1.27, 3.76; C3–H13 2.73, 1.64, 1.09


C=CC1(F)CO1 → C=C[C-](F)[O+]=C (ring opening)

Reactant (Å):
C 1.4 -1.3 0.5
C 0.2 -0.6 0.6
C -0.1 0.6 -0.2
F 1.0 1.1 -0.9
C -1.4 1.0 -0.6
O -0.8 1.6 0.5
H 1.5 -2.2 1.0
H 2.2 -1.0 -0.2
H -0.6 -1.0 1.2
H -1.4 1.6 -1.5
H -2.3 0.4 -0.4

Transition state (Å), 211 kJ/mol above it:
C 1.5 -1.3 0.2
C 0.4 -0.6 0.4
C 0.2 0.8 0.1
F 1.3 1.5 -0.3
C -1.8 0.9 -0.4
O -0.8 1.6 0.3
H 1.5 -2.3 0.5
H 2.3 -0.9 -0.3
H -0.5 -1.0 0.9
H -1.7 0.8 -1.4
H -2.8 0.8 0.1

Product (Å), at 187 kJ/mol:
C 1.7 -1.2 -0.3
C 0.5 -0.6 -0.1
C 0.3 0.7 0.1
F 1.3 1.6 0.1
C -2.1 0.9 0.3
O -0.9 1.4 0.3
H 1.8 -2.2 -0.4
H 2.6 -0.6 -0.3
H -0.4 -1.2 -0.1
H -2.3 -0.1 -0.0
H -2.9 1.6 0.4

Bond lengths, start to saddle to product (Å; atoms in order): C3–C5 1.46, 2.11, 2.37